Lowest calculated barriers found (gas phase, no zero-point energy; closed-shell steps only; from a machine-learned potential)

Reactions of C[C@]12CO[C@@H]([SiH3])C[C@H]1C2
  C[C@@]1(CO)C[C@@H]1/C=C/[SiH3]   barrier 74.3 ± 0.6 kcal/mol, reaction energy 5.3 ± 0.6 kcal/mol
  CC1(C)CC1CC(=O)[SiH3]   barrier 81.3 ± 2.1 kcal/mol, reaction energy -0.6 ± 0.6 kcal/mol
  C=C1CCCC([SiH3])OC1   barrier 82.3 ± 2.1 kcal/mol, reaction energy -3.6 ± 0.6 kcal/mol